C=CC(=O)CC(C)=O with 6 partners: lowest computed barriers found (electronic energies, gas phase; relative to separate molecules; closed-shell steps only; machine-learned potential)

| partner | products | barrier (kJ/mol) | reaction energy (kJ/mol) |
|---|---|---|---|
| hydroxyborane | C/C=C(/CC(C)=O)OBO | 45 ± 3 | -222 ± 3 |
| 1,3-butadiene | C=CC1CCC=C(CC(C)=O)O1 | 92 ± 2 | -106 ± 2 |
| water | CC(=O)C/C(O)=C/CO | 116 ± 2 | -14 ± 2 |
| ammonia | C=CC(N)(O)CC(C)=O | 120 ± 3 | -36 ± 3 |
| acetic acid | CC(=O)CC(=O)CCOC(C)=O | 138 ± 2 | -61 ± 2 |
| trimethylamine | CC(=O)C/C(O)=C/CCN(C)C | 239 ± 4 | -78 ± 4 |